Calculated relative energies of isomers, kJ/mol (electronic energies, gas phase; best shapes found; machine-learned potential, ±4 kJ/mol)

Nc1ccc(CC(=O)C(=O)CBr)cc1  0
Nc1ccc(/C=C2/OC2(O)CBr)cc1  127
NC1=C[C@@H]2O[C@@]3(CBr)C(=O)CC2=C[C@@H]13  287